[1,2] shift of a group, calculated barrier and reaction energy (gas phase, no zero-point energy; closed-shell steps only)

(barrier, reaction energy; kJ/mol)
CC#CN(O)PBr | CC#CN=[PH](O)Br | 167 ± 9 | -223 ± 2
CC/N=C(\ON)OC(C)C | CC/N=C(\[NH2+][O-])OC(C)C | 204 ± 3 | 100 ± 3
FCSN=S | C=S(F)#[N+][S-] | 281 ± 9 | 164 ± 8
FCSN=S | FC[N+](=S)[S-] | 248 ± 9 | -9 ± 8
N=NCSN1CC=CO1 | N=NCS1=NCC=CO1 | 114 ± 9 | -32 ± 3
O=C1C=NC2(CO2)PO1 | O=C1C=NC2=[PH](CO2)O1 | 154 ± 3 | 103 ± 3